Isomers by computed energy, kcal/mol (gas phase, no zero-point energy; best shapes found; machine-learned potential)

| isomer | energy |
|---|---|
| C=C=C([S-])[NH+]=N | 0.0 |
| C=C=C1NNS1 | 7.2 ± 0.4 |
| C=C=C=[NH+]N[S-] | 28.8 ± 2.1 |